Calculated relative energies of isomers, kcal/mol (electronic energies, gas phase; best shapes found; machine-learned potential)

C[C@@H]1S[C@@H](O)OC1(Cl)Cl  0.0
CC(S)C(Cl)(Cl)OC=O  2.3 ± 0.6
O=CCC(S)C(O)(Cl)Cl  6.1 ± 0.6

FC1=NNCC(=S)S1  0.0
FC1=NNC=C(S)S1  4.3 ± 0.6
FC1=NN2CC2(S)S1  21.7 ± 0.6
C=C1SC(F)(N=N)S1  23.3 ± 0.6
FC1=[NH+]NC=C([S-])S1  39.2 ± 0.6
F/C([S-])=N/NCC#[S+]  48.8 ± 0.6
FC1=[S+]C([S-])CN=N1  52.5 ± 2.1

CC(=O)C1=C(F)N(Cl)OC1  0.0
C=C1[C@@](C)(Cl)O[C@@]1(F)N=O  5.7 ± 0.7
CC#CCON(Cl)C(=O)F  20.1 ± 0.7
CC1=C2CON(Cl)C2(F)O1  34.2 ± 0.7

CC(C)(C)NS[SiH2]S  0.0
CC(C)(C[SiH2]S)NS  15.3 ± 0.6
CC(C)(C)[NH+](S)[SiH2][S-]  15.6 ± 0.6

CC1=C(F)CC=CC(F)O1  0.0
CC(=O)/C(F)=C\C=C/CF  0.3 ± 0.7
CC(=O)[C@@]1(F)C[C@H]1/C=C/F  7.6 ± 0.7
C[C@@]1(O)[C@]2(F)C[C@]12/C=C/F  44.9 ± 0.7

NOC1=CCC1=O  0.0
O=C1CCC12NO2  3.0 ± 0.5
C=CC(=C=O)ON  9.9 ± 0.5